Loss of methanethiol, calculated barrier and reaction energy (gas phase, electronic energies; products apart; closed-shell steps only)

barrier, reaction energy in eV
- C=C(O)/C(N)=C(\C)SC → C=C=C(N)C(=C)O.CS: 3.76 ± 0.03, 1.71 ± 0.03
- CSC(O)(CON)NN → CS.NNC(=O)CON: 1.54 ± 0.03, -0.11 ± 0.03
- C[SiH](C)C(C)(C)CS → C=C(C)[SiH](C)C.CS: 4.42 ± 0.02, 0.95 ± 0.02
- CSC(O)(CON)NN → CS.N/N=C(\O)CON: 1.65 ± 0.03, 0.36 ± 0.03
- Cc1ccc(C(N)(O)CS)cc1 → CS.Cc1ccc(C(N)=O)cc1: 3.45 ± 0.04, -0.02 ± 0.04
- CSC(N)(O)Cc1ccc(C)cc1 → CS.Cc1ccc(CC(N)=O)cc1: 1.49 ± 0.04, -0.11 ± 0.04
- CCSSC(SC)C(C)C → CCSSC=C(C)C.CS: 3.09 ± 0.09, 0.92 ± 0.03
- CSC(C)(N)O → CC(N)=O.CS: 1.31 ± 0.02, -0.11 ± 0.02
- CSC(N)(O)CP(C)C → CP(C)CC(N)=O.CS: 1.41 ± 0.03, -0.15 ± 0.03
- CSC(C)(N)O → CC(=N)O.CS: 1.78 ± 0.02, 0.35 ± 0.02
- CSC(N)(O)CC1CC1 → CS.NC(=O)CC1CC1: 1.16 ± 0.03, -0.16 ± 0.03
- CS[C@](C)([SiH3])[C@@H](N)O → CC(=[SiH2])C(N)O.CS: 3.18 ± 0.03, 1.85 ± 0.02